Lowest calculated barriers found (electronic energies, gas phase; products apart; ±0.9 kcal/mol)

{
 "reactant": "Cc1ccc(N2C=CC=CC2)cc1",
 "reactions_kcal_mol": [
  {
   "product": "Cc1ccc([N+]2=CCC=C[CH-]2)cc1",
   "reaction_energy": 24.4,
   "barrier": 50.4,
   "type": "hydrogen shift"
  },
  {
   "product": "Cc1ccc(C2C=CC=NC2)cc1",
   "reaction_energy": -2.5,
   "barrier": 62.1,
   "type": "[1,5] shift of a group"
  }
 ]
}
{
 "reactant": "O=[N+]([O-])N1C=CC=CC1",
 "reactions_kcal_mol": [
  {
   "product": "O=NO.c1ccncc1",
   "reaction_energy": -27.5,
   "barrier": 33.0
  }
 ]
}